Easiest reactions found, calculated (electronic energies, gas phase; reactants and products apart; from a machine-learned potential)

reaction, barrier, reaction energy (kJ/mol)
C=NC(C)(N)NC -> C/N=C(/C)N.C=N | 164 ± 2 | 36 ± 2
C=NC(C)(N)NC -> C/N=C(\C)N.C=N | 237 ± 2 | 42 ± 2
C=NC(C)(N)NC -> C=NC(C)=N.CN | 250 ± 2 | 58 ± 2
CCC1CS1.CCOBC=O -> CCCCSBOCC.[C-]#[O+] | 142 ± 3 | -189 ± 3
CCC1CS1.CCOBC=O -> CC/C=C/SC(O)BOCC | 151 ± 3 | -72 ± 3
CCC(F)/C=C(\C)C(C)C -> C=C(/C=C/CC)C(C)C.F | 227 ± 3 | 49 ± 3
CCC(F)/C=C(\C)C(C)C -> CCC=C=C(C)C(C)C.F | 291 ± 3 | 100 ± 3
CCC(F)/C=C(\C)C(C)C -> CC(C)[C@@H](C)[C@H]1CC[C@@H]1F | 422 ± 3 | 17 ± 3
CCC(F)/C=C(\C)C(C)C -> C/C=C\C(F)CC.C=CC | 423 ± 9 | 110 ± 3
CCC(F)/C=C(\C)C(C)C -> CC(C)[C@@]1(C)CC[C@@H](F)C1 | 438 ± 3 | -58 ± 3
C=P.O=C(CCCO)OO -> C=[PH+][O-].O=C(O)CCCO | 56 ± 3 | -315 ± 3
C=P.O=C(CCCO)OO -> CPO/C(=C\CCO)OO | 139 ± 3 | -22 ± 3
C=P.O=C(CCCO)OO -> O=C(CCCOCP)OO | 164 ± 3 | -51 ± 3